Lowest calculated barriers found (gas phase, electronic energies; products apart; closed-shell steps only; machine-learned potential)

# FC(Br)=C=C1CC1F

| product | barrier (kcal/mol) | reaction energy (kcal/mol) |
|---|---|---|
| CC(F)=C=C=C(F)Br | 59.9 ± 2.1 | -14.2 ± 0.6 |
| F[C@H]1C#C[C@](F)(Br)C1 | 61.5 ± 0.6 | 19.4 ± 0.6 |
| Br.FC#CC1=CC1F | 63.7 ± 0.6 | 33.6 ± 0.6 |
| F.FC(Br)=C=C1C=C1 | 72.6 ± 0.6 | 24.3 ± 0.6 |
| Br.FC#CC1=C(F)C1 | 74.8 ± 0.6 | 44.6 ± 0.6 |
| F.FC1C=C1C#CBr | 77.1 ± 0.6 | 16.2 ± 0.6 |

# C=C(C)C(CS)OC

| product | barrier (kcal/mol) | reaction energy (kcal/mol) |
|---|---|---|
| C=O.CC(C)=CCS | 50.9 ± 0.6 | 10.1 ± 0.6 |
| COC1CSC1(C)C | 54.3 ± 2.1 | -5.6 ± 0.6 |
| COC/C(C)=C\CS | 70.0 ± 0.6 | 3.0 ± 0.6 |

# C[C@H]1C[Si@@]1(C)OC(=O)F

| product | barrier (kcal/mol) | reaction energy (kcal/mol) |
|---|---|---|
| C=C[Si](C)(C)OC(=O)F | 55.0 ± 2.1 | -24.2 ± 0.6 |